Isomers, calculated energies in kJ/mol (electronic energies, gas phase; best shapes found)

isomer,energy
C=C(C)/C(C)=C\C(=N)O,0
CC1=C(C(N)=O)C1(C)C,72 ± 3
C=C(C)C(C)=C=C(N)O,103 ± 3
CC1=C(C(=N)O)C1(C)C,112 ± 3

isomer,energy
C=C=CP1SCCCC=C1C,0
C#CCC1CCCSP=C1C,17 ± 3
C=C/C=P\C(C)=C/CCC=S,66 ± 3
C=C=CP(SC=C)C(C)C=C,76 ± 3

isomer,energy
O=C(CO)OC(O)O,0
O/C=C(/O)OC(O)O,118 ± 1
OC(O)OC1(O)CO1,137 ± 1

isomer,energy
C=NCOC(O)(Br)CF,0
CN1COC(F)(CBr)O1,53 ± 3
CN1COC(Br)(CF)O1,99 ± 3

isomer,energy
CC1CN=C(ON)N1,0
CC1CNC(ON)=N1,0
CC1CN1C(=N)ON,108 ± 2
CC(N)C/N=C1\NO1,137 ± 2

isomer,energy
CP(C)C1=NCCO1,0
C/C=N\C(=O)P(C)C,3 ± 2
[C-]#[N+]CCOP(C)C,52 ± 2
CP(C)C(=O)N1CC1,72 ± 2